Calculated reactions (gas phase, electronic energies; from a machine-learned potential, ±0.4 kcal/mol)

Reactions of C#CC(=O)/C=C/C(O)CO
  C#CC(=O)C/C=C/O.C=O   barrier 47.8 kcal/mol
  C#CC(=O)[C@@H]1C[C@@H](O)CO1   barrier 81.7 kcal/mol
  C#CC(=O)[C@@H]1C[C@H](O)CO1   barrier 82.6 kcal/mol
  C#CC(=O)C=C.O=CCO   barrier 95.3 kcal/mol
  C#CC(=O)/C=C/CO.C=O   barrier 98.1 kcal/mol